Reactions found by calculation (gas phase, no zero-point energy; products apart, ions in contact; closed-shell steps only)

reactant: CC[C@:1]1(NC)[CH2:2][CH2:3][C@@H:4]1C
product: CC[C:1](NC)=[CH2:2].C[CH:4]=[CH2:3]
bonds: broken C1-C4, C2-C3
barrier: 64.5 ± 2.1 kcal/mol
reaction energy: 16.2 ± 0.7 kcal/mol

reactant: CC[C@:1]1([NH:2]C)CC[C@@H:3]1C
product: CC/[C:1](CC[CH2:3]C)=[N:2]\C
bonds: broken C1-C3, N2-H4; formed C3-H4
barrier: 85.9 ± 0.7 kcal/mol
reaction energy: -8.5 ± 0.6 kcal/mol

* * *

reactant: N[C@:1]12CC[C@H:2]1[CH2:3][C:4]2=O
product: N[C:1]1=[CH:2]CC1.O=[C:4]=[CH2:3]
bonds: broken C1-C4, C2-C3
barrier: 53.0 ± 0.6 kcal/mol
reaction energy: 23.7 ± 0.6 kcal/mol

* * *

reactant: C[C@@:2]1(C=[CH2:1])O[C@H](F)C[CH2:3][C@@H:4]1C
product: C/[C:2](=C/[CH3:1])OC(F)C/[CH:3]=[CH:4]/C
bonds: broken C2-C4, C3-H5; formed C1-H5
barrier: 63.6 ± 0.8 kcal/mol
reaction energy: 16.0 ± 0.8 kcal/mol

reactant: C=C[C@@:1]1([CH3:2])[C@@H](C)CC[C@@H](F)[O:3]1
product: C=C[C:1]([C@@H](C)CC[C@@H](F)[OH:3])=[CH2:2]
bonds: broken C1-O3, C2-H4; formed O3-H4
barrier: 66.1 ± 0.8 kcal/mol
reaction energy: 10.5 ± 0.8 kcal/mol

reactant: C=C[C@@:1]1(C)[C@@H](C)CC[C@@H:3](F)[O:2]1
product: C=C[C@@H:1](C)[C@@H](C)CC[C:3](F)=[O:2]
bonds: broken C1-O2, C3-H4; formed C1-H4
barrier: 75.2 ± 2.1 kcal/mol
reaction energy: -7.3 ± 0.8 kcal/mol

reactant: C=C[C@:1]1(C)[O:2][C@H](F)CC[C@@H:3]1C
product: C=C/[C:1](C)=[C:3](/C)CCC(F)[OH:2]
bonds: broken C1-O2, C3-H4; formed O2-H4
barrier: 78.1 ± 0.8 kcal/mol
reaction energy: 8.1 ± 0.8 kcal/mol

reactant: C[C@H]1C[CH2:3][C@@H](F)O[C@@]1(C)[CH:2]=[CH2:1]
product: C[C@H]1C[C@@H:3]2[C@@H](F)O[C@@]1(C)[CH2:2][CH2:1]2
bonds: broken C3-H4; formed C1-C3, C2-H4
barrier: 110.8 ± 0.8 kcal/mol
reaction energy: -20.0 ± 0.8 kcal/mol

reactant: C[C@@H]1[C@](C)([CH:2]=[CH2:1])O[C@H](F)C[CH2:3]1
product: C[C@@H]1[C@@]2(C)O[C@H](F)C[C@@H:3]1[CH2:1][CH2:2]2
bonds: broken C3-H4; formed C1-C3, C2-H4
barrier: 113.4 ± 0.8 kcal/mol
reaction energy: -18.0 ± 0.8 kcal/mol

* * *

reactant: C/[CH:1]=C/[O:2][CH:3](CN)[CH3:4]
product: C[CH2:1]C=[O:2].NC[CH:3]=[CH2:4]
bonds: broken O2-C3, C4-H5; formed C1-H5
barrier: 47.5 ± 0.6 kcal/mol
reaction energy: 10.5 ± 0.6 kcal/mol

reactant: C/[CH:1]=C/[O:2][CH:3](C)[CH2:4]N
product: C/[CH:3]=[CH:4]/N.C[CH2:1]C=[O:2]
bonds: broken O2-C3, C4-H5; formed C1-H5
barrier: 49.7 ± 0.6 kcal/mol
reaction energy: 4.3 ± 0.6 kcal/mol

reactant: C/[CH:1]=C/[O:2][CH:3](C)[CH2:4]N
product: C/[CH:3]=[CH:4]\N.C[CH2:1]C=[O:2]
bonds: broken O2-C3, C4-H5; formed C1-H5
barrier: 50.0 ± 0.6 kcal/mol
reaction energy: 4.0 ± 0.6 kcal/mol

reactant: CC(C[NH2:3])O/[CH:2]=[CH:1]/C
product: C[C@@H]1C[NH:3][C@H:2]([CH2:1]C)O1
bonds: broken N3-H4; formed C1-H4, C2-N3
barrier: 60.1 ± 0.6 kcal/mol
reaction energy: -16.1 ± 0.6 kcal/mol

reactant: C/C=C/[O:1][CH:2](CN)[CH3:3]
product: C/C=C/[OH:1].NC[CH:2]=[CH2:3]
bonds: broken O1-C2, C3-H4; formed O1-H4
barrier: 69.0 ± 0.6 kcal/mol
reaction energy: 19.2 ± 0.6 kcal/mol

reactant: CC(CN)[O:3]/[CH:2]=[CH:1]/C
product: CC(CN)[OH:3].C[C:1]#[CH:2]
bonds: broken C1-H4, C2-O3; formed O3-H4
barrier: 82.8 ± 0.6 kcal/mol
reaction energy: 26.4 ± 0.6 kcal/mol

* * *

reactant: CNN/C(=N/[CH:2]([BH:1]C)[CH3:3])[CH3:4]
product: CN/[NH+]=C1\N=[CH:2][BH-:1](C)[CH2:4]1.[CH4:3]
bonds: broken C2-C3, C4-H5; formed B1-C4, C3-H5
barrier: 75.4 ± 0.7 kcal/mol
reaction energy: 10.6 ± 0.7 kcal/mol

reactant: CBC(C)/N=C(\C)[NH:1][NH:2][CH3:3]
product: CBC(C)/N=C(\C)[NH2:1].[NH:2]=[CH2:3]
bonds: broken N1-N2, C3-H4; formed N1-H4
barrier: 90.3 ± 0.7 kcal/mol
reaction energy: -3.8 ± 0.7 kcal/mol

reactant: CBC(C)/N=[C:1](\[CH3:2])[NH:3]NC
product: CBC(C)N=[C:1]=[N:3]NC.[CH4:2]
bonds: broken C1-C2, N3-H4; formed C2-H4
barrier: 94.1 ± 0.8 kcal/mol
reaction energy: 24.4 ± 0.7 kcal/mol

* * *

reactant: C=CC(C=[CH2:1])(CN)[O-:2]
product: C=CC(C=[CH-:1])(CN)[OH:2]
bonds: broken C1-H3; formed O2-H3
barrier: 21.6 ± 0.6 kcal/mol
reaction energy: 19.9 ± 0.6 kcal/mol

reactant: C=C[C:2]([O-])(C=[CH2:1])[CH2:3][NH2:4]
product: C=C/[C:2]([O-])=C/[CH3:1].[CH2:3]=[NH:4]
bonds: broken C2-C3, N4-H5; formed C1-H5
barrier: 35.9 ± 0.6 kcal/mol
reaction energy: 0.5 ± 0.6 kcal/mol

reactant: C=CC(CN)([CH:1]=C)[O-:2]
product: C=CC(CN)([C-:1]=C)[OH:2]
bonds: broken C1-H3; formed O2-H3
barrier: 38.5 ± 0.6 kcal/mol
reaction energy: 23.6 ± 0.6 kcal/mol

reactant: C=CC(C=C)([O-:1])[CH2:2]N
product: C=CC(C=C)([OH:1])[CH-:2]N
bonds: broken C2-H3; formed O1-H3
barrier: 47.2 ± 0.6 kcal/mol
reaction energy: 33.6 ± 0.6 kcal/mol